Loss of water: 25 computed examples (electronic energies, gas phase; products apart; closed-shell steps only)

(reaction energy, barrier; kcal/mol)
- O=C(O)CC(=O)/C=C/C(O)[SiH3] → O.O=C=CC(=O)/C=C/C(O)[SiH3]: 29.0 ± 0.8, 68.0 ± 0.8
- CCC(O)/C=C\C(=O)O → C/C=C/C=C\C(=O)O.O: 8.4 ± 0.4, 72.7 ± 0.4
- CCC(O)(Cl)C(N)=C=N → CC/C(Cl)=C(/N)C#N.O: -13.6 ± 0.6, 56.1 ± 0.6
- O=C/C=C\C(O)C1CCC1 → O.O=C=C/C=C\C1CCC1: 11.2 ± 0.4, 85.8 ± 2.1
- C[C@@H](S)O[C@H](O)S → CC(S)OC=S.O: 5.0 ± 0.5, 42.9 ± 0.5
- CCC(=O)/C=C/C(O)C(F)(F)F → CCC(=O)C=C=CC(F)(F)F.O: 23.9 ± 0.8, 82.2 ± 0.8
- C#CCC(=O)/C=C/C(O)Br → C#CCC(=O)C=C=CBr.O: 28.9 ± 0.7, 81.2 ± 0.7
- NC(O)=C=CO → C#CC(=N)O.O: 5.8 ± 0.4, 36.0 ± 0.5
- CCC1(CC)CC1CO → C=C1CC1(CC)CC.O: 21.6 ± 0.4, 78.5 ± 0.4
- CC(C)(C)C(=O)/C=C/C(O)C1CC1 → CC(C)(C)C(=O)C=C=CC1CC1.O: 23.2 ± 0.5, 79.7 ± 0.6
- N#CC(=O)/C=C/C(O)F → N#CC(=O)C=C=CF.O: 37.7 ± 0.6, 80.8 ± 0.6
- C[Si](C)(C)C(=O)/C=C/C(N)O → C[Si](C)(C)C(=O)/C=C/C=N.O: 10.8 ± 0.8, 56.0 ± 0.8
- CC[C@@](F)(NO)[C@H](C)N → CCC(N)(F)C(C)=N.O: -29.7 ± 0.6, 66.2 ± 2.1
- C=C(F)C/C(O)=C/C → C=C(F)C=C=CC.O: 26.6 ± 0.6, 81.5 ± 0.6
- CC(C)C(O)/C=C/C=O → CC(C)=C/C=C/C=O.O: 5.0 ± 0.4, 76.0 ± 0.4
- N#CCC(=O)/C=C/CO → C=C=CC(=O)CC#N.O: 20.4 ± 0.6, 73.2 ± 0.6
- O=C(/C=C/C(O)Br)C(F)(F)F → O.O=C(C=C=CBr)C(F)(F)F: 30.7 ± 0.8, 82.0 ± 0.8
- O=C(/C=C/C(O)C1CC1)B(O)O → O.O=C(C=C=CC1CC1)B(O)O: 23.3 ± 0.8, 77.7 ± 0.8
- C=C(C)C(=O)/C=C\C(O)O → C=C(C)C(=O)/C=C\C=O.O: 10.4 ± 0.4, 47.1 ± 0.4
- CC(=O)NC(O)/C=C/C=O → CC(=O)/N=C/C=C/C=O.O: 22.4 ± 0.7, 59.7 ± 0.7
- CCC(C)(O)N(C)OCF → C=C(CC)N(C)OCF.O: 17.1 ± 0.7, 83.6 ± 0.7
- COc1ccc(C(=O)/C=C\C(O)S)cc1 → COc1ccc(C(=O)/C=C\C=S)cc1.O: 11.2 ± 1.1, 40.9 ± 1.1
- NCC(O)/C=C/C(=O)C1CCC1 → NCC=C=CC(=O)C1CCC1.O: 25.6 ± 0.8, 78.2 ± 0.8
- N#CCC(O)/C=C/C=O → N#CCC=C=CC=O.O: 25.5 ± 0.6, 82.2 ± 0.7
- C=CC(=O)/C=C/CO → C=C=CC(=O)C=C.O: 21.0 ± 0.3, 77.2 ± 0.3